Calculated reactions (gas phase, electronic energies; relative to separate molecules; closed-shell steps only)

reaction, barrier (kJ/mol)
CCN[C@]1(NC)CN[C@H]1O >> CCNC(C=O)(CN)NC  170 ± 3
CCN[C@]1(NC)CN[C@H]1O >> CCN[C@]12CN[C@H]1N2C.O  259 ± 3
CCN[C@]1(NC)CN[C@H]1O >> C=C.CN[C@@]1(N)CN[C@H]1O  337 ± 3
CC(C)(O)C(=O)Br >> Br.CC(C)=O.[C-]#[O+]  122 ± 2
CC(C)(O)C(=O)Br >> Br.CC1(C)OC1=O  198 ± 2
CC(C)(O)C(=O)Br >> Br.CC(=O)C(C)=O  216 ± 2
CC(C)(O)C(=O)Br >> CC1(C)OC1(O)Br  260 ± 2
CC(C)(O)C(=O)Br >> CC(C)(Br)C(=O)O  272 ± 2
CC(C)(O)C(=O)Br >> C=C(C)C(=O)Br.O  305 ± 2
CC(C)(O)C(=O)Br >> Br.CC1(O)CC1=O  320 ± 2
O=C1BNCO1.[C-]#[N+]C(=S)OC >> [C-]#[N+]C(OC)SB1NCOC1=O  137 ± 4
O=C1BNCO1.[C-]#[N+]C(=S)OC >> [CH]N(B1NCOC1=O)C(=S)OC  163 ± 4
C/C=C1\CC(N)=N1 >> C=C(N)N=C=CC  169 ± 2
C/C=C1\CC(N)=N1 >> C/C=C1\CC(=N)N1  249 ± 2
C/C=C1\CC(N)=N1 >> CCC1=NC(=N)C1  369 ± 2
C/C=C1\CC(N)=N1 >> C/C=C(\C)N=C=N  370 ± 2
C/C=C1\CC(N)=N1 >> CC#CCC(=N)N  406 ± 3
C#CC/C=C(\C)CCS >> C=C(CCS)C1CC1=C  214 ± 3
C#CC/C=C(\C)CCS >> C/C(=C\C1C=C1)CCS  294 ± 3
C#CC/C=C(\C)CCS >> C#CC/C=C(\C)C=C.S  312 ± 3
C#CC/C=C(\C)CCS >> C=C1CC=C(CCS)C1  337 ± 9
COC1(C)C=C1C(C)(O)O >> COC1(C)C=C1C(C)=O.O  183 ± 2
COC1(C)C=C1C(C)(O)O >> C=O.CC1=CC1C(C)(O)O  183 ± 2
COC1(C)C=C1C(C)(O)O >> C=O.CC1=C(C(C)(O)O)C1  191 ± 2
COC1(C)C=C1C(C)(O)O >> CO[C@]1(C)C[C@]12O[C@@]2(C)O  294 ± 2
COC1(C)C=C1C(C)(O)O >> CC(=O)O.COC1(C)C=C1  297 ± 2
COC1(C)C=C1C(C)(O)O >> C.COC1(C)C=C1C(=O)O  347 ± 2
CC(N)=C=CN(N)[SiH2]Br >> CC(=N)/C=C\N(N)[SiH2]Br  225 ± 3
CC(N)=C=CN(N)[SiH2]Br >> CC(N)=C=CN[SiH](N)Br  243 ± 9
CC(N)=C=CN(N)[SiH2]Br >> C#CC(C)N.N=N[SiH2]Br  253 ± 3
CCSC(C)(CC)C(C)C >> C=C(CC)C(C)C.CCS  268 ± 3
CCSC(C)(CC)C(C)C >> C/C=C(\C)C(C)C.CCS  274 ± 3
CCSC(C)(CC)C(C)C >> CCS[C@H](C)[C@H](C)C(C)C  354 ± 3
CCSC(C)(CC)C(C)C >> C.C=CC(C)(CC)SCC  376 ± 9
S=C=N/N=C1\CCC1S >> CC/C(C=S)=N\N=C=S  301 ± 3
NCC1=C(O)C1.NOC(O)(O)F >> NCC1CC1=O.NOC(=O)F.O  76 ± 4
NCC1=C(O)C1.NOC(O)(O)F >> CC(=C=O)CN.NOC(O)(O)F  125 ± 4
CC1=NC(C)(F)C1 >> C=C(C)/N=C(\C)F  142 ± 2
CC1=NC(C)(F)C1 >> C=C1CC(C)=N1.F  260 ± 2
CC1=NC(C)(F)C1 >> CC1=CC(C)=N1.F  293 ± 2
CC1=NC(C)(F)C1 >> C=C(C)F.CC#N  305 ± 2
CC1=NC(C)(F)C1 >> C=C1CC(C)(F)N1  318 ± 2
CC1(C)C(=O)CC1O >> CC(C)=C(O)CC=O  145 ± 1
CC1(C)C(=O)CC1O >> C=C(O)C(C)(C)C=O  153 ± 1
CC1(C)C(=O)CC1O >> C=C=O.CC(C)=CO  191 ± 1
CC1(C)C(=O)CC1O >> C=CO.CC(C)=C=O  199 ± 1
CC1(C)C(=O)CC1O >> CC1(C)C=CC1=O.O  255 ± 1
CC1(C)C(=O)CC1O >> CC(=O)C(C)(C)C=O  326 ± 1
CC1(C)C(=O)CC1O >> CC(C)C(=O)CC=O  327 ± 2